Computed reactions, easiest found (electronic energies, gas phase; products apart; closed-shell steps only)

**CC(=O)CC(=O)/C=C/C(O)C(C)(C)C**

| product | reaction energy (kcal/mol) | barrier (kcal/mol) | kind |
|---|---|---|---|
| C=CC(=O)CC(C)=O.CC(C)(C)C=O | 14.5 ± 0.6 | 91.7 ± 0.6 |  |


**CS(=O)C(=O)/C=C/CO**

| product | reaction energy (kcal/mol) | barrier (kcal/mol) | kind |
|---|---|---|---|
| CSOC(C=C=O)CO | 2.2 ± 0.6 | 22.5 ± 0.6 | [2,3] sigmatropic shift |
| CSO.O=C=C=CCO | 34.2 ± 0.7 | 40.0 ± 0.6 |  |
| CSO.O=C=C/C=C/O | 17.4 ± 0.6 | 53.2 ± 0.6 |  |


**CC(O)/C=C/C=O**

| product | reaction energy (kcal/mol) | barrier (kcal/mol) | kind |
|---|---|---|---|
| C[C@@H](O)[C@@H]1C=CO1 | 25.0 ± 0.3 | 51.0 ± 0.3 | ring closure (ring of 4) |
| C[C@@H]1O[C@@H]1/C=C\O | 15.3 ± 0.3 | 52.2 ± 0.3 |  |
| CC(=O)CCC=O | -14.5 ± 0.3 | 54.0 ± 0.3 |  |
| O/C=C\[C@@H]1C[C@@H]1O | 18.1 ± 0.3 | 60.6 ± 0.3 |  |
| O/C=C\[C@@H]1C[C@H]1O | 18.6 ± 0.3 | 61.1 ± 0.3 |  |
| C[C@@H]1O[C@H]1CC=O | 12.6 ± 0.3 | 66.7 ± 0.3 |  |
| C=C/C=C/C=O.O | 12.1 ± 0.3 | 72.5 ± 0.3 | loss of water |
| CC(O)C=C=CO | 24.9 ± 0.3 | 72.7 ± 0.3 | [1,3] hydrogen shift |
| CC=C=CC=O.O | 23.4 ± 0.3 | 75.9 ± 0.3 | loss of water |
| C/C(O)=C/C=C/O | 2.3 ± 0.3 | 92.6 ± 0.3 | [1,5] hydrogen shift |


**O=C/C=C\C(O)C1CCC1**

| product | reaction energy (kcal/mol) | barrier (kcal/mol) | kind |
|---|---|---|---|
| O/C=C\[C@@H]1O[C@H]1C1CCC1 | 14.4 ± 0.4 | 33.0 ± 0.4 |  |
| O/C=C\C=C(\O)C1CCC1 | 0.9 ± 0.4 | 33.3 ± 0.4 | [1,5] hydrogen shift |
| O/C=C\[C@@H]1[C@@H](O)C12CCC2 | 18.6 ± 0.4 | 60.5 ± 0.4 |  |
| OC=C=CC(O)C1CCC1 | 22.9 ± 0.4 | 72.5 ± 0.4 | [1,3] hydrogen shift |
| O.O=C=C/C=C\C1CCC1 | 11.2 ± 0.4 | 85.8 ± 2.1 | loss of water |


**NC(=O)/C=C/C(O)CO**

| product | reaction energy (kcal/mol) | barrier (kcal/mol) | kind |
|---|---|---|---|
| C=O.NC(=O)C/C=C\O | 16.0 ± 0.6 | 49.3 ± 0.6 | loss of formaldehyde |
| NC(O)=C=CC(O)CO | 39.6 ± 0.6 | 68.2 ± 0.6 | [1,3] hydrogen shift |
| C=C(O)/C=C/C(N)=O.O | 4.9 ± 0.6 | 74.1 ± 0.6 | loss of water |
| C=CC(O)CO.N=C=O | 18.9 ± 0.6 | 80.6 ± 0.6 | loss of isocyanic acid |
| C=CC(N)=O.O=CCO | 17.0 ± 0.6 | 88.3 ± 0.6 |  |


**C=CC(O)/C=C/C(=O)[Si](C)(C)C**

| product | reaction energy (kcal/mol) | barrier (kcal/mol) | kind |
|---|---|---|---|
| C=C1[C@@H](/C=C(\O)[Si](C)(C)C)[C@H]1O | 21.8 ± 0.8 | 68.2 ± 0.9 |  |
| C[C@@H]1O[C@@H]1/C=C/C(=O)[Si](C)(C)C | 6.4 ± 0.8 | 69.6 ± 0.8 |  |
| C=CC(=O)[Si](C)(C)C.C=CC=O | 13.1 ± 0.8 | 95.3 ± 0.8 |  |


**O=C([SiH3])/C=C/C(O)CC(=O)O**

| product | reaction energy (kcal/mol) | barrier (kcal/mol) | kind |
|---|---|---|---|
| C=C(O)O.O=C/C=C/C(=O)[SiH3] | 40.8 ± 0.8 | 45.3 ± 0.8 |  |
| O=C(O)C[C@@H](O)C[C@H]1[SiH2]C1=O | 22.2 ± 0.8 | 57.4 ± 0.8 |  |
| O=C([SiH3])C[C@@H]1OC(=O)C[C@@H]1O | -5.8 ± 0.8 | 63.7 ± 0.8 |  |
| O=C1C[C@@H](O)C[C@H](C(=O)[SiH3])O1 | -2.6 ± 0.8 | 80.4 ± 0.8 |  |
| O.O=C=CC(O)/C=C/C(=O)[SiH3] | 41.6 ± 0.8 | 84.2 ± 0.8 | loss of water |


**CC(=O)C(=O)/C=C\C(O)c1ccncc1**

| product | reaction energy (kcal/mol) | barrier (kcal/mol) | kind |
|---|---|---|---|
| C=CC(=O)C(C)=O.O=Cc1ccncc1 | 14.1 ± 1.1 | 91.2 ± 1.1 |  |